Reactions found by calculation (gas phase, no zero-point energy; reactants and products apart; closed-shell steps only; from a machine-learned potential)

C1CC([N:2]=[O:1])S1.CC1O[CH:3]=C1[OH:4]>>C[C@@H]1O[C@H:3]([N:2]([C@@H]2CCS2)[OH:1])C1=[O:4]
broken O4-H5; formed O1-H5, N2-C3
barrier 7.5 ± 0.9 kcal/mol; ΔE = -49.5 ± 0.8 kcal/mol

CC[C@@H](ON)O[C@@H:1]1[CH2:2][N:3](C)[NH:4]1>>CCC(ON)O[CH:1]=[NH:4].C[N:3]=[CH2:2]
broken C1-C2, N3-N4
barrier 48.1 ± 2.1 kcal/mol; ΔE = -13.9 ± 0.8 kcal/mol

CC[C@@H](ON)[O:1][C@H:2]1NN(C)[CH2:3]1>>CCC(ON)[OH:1].CN1N[CH:2]=[CH:3]1
broken O1-C2, C3-H4; formed O1-H4
barrier 66.6 ± 0.8 kcal/mol; ΔE = +22.2 ± 0.8 kcal/mol

CC[C@@H](ON)O[C@@H:1]1C[N:2](C)N1>>CCC(ON)O[C-:1]1C[NH+:2](C)N1
broken C1-H3; formed N2-H3
barrier 86.3 ± 0.8 kcal/mol; ΔE = +66.5 ± 0.8 kcal/mol

C[C@H]1[C@@H](C)[NH:1][C@:2]1(C)[OH:3]>>C[C@@H]([C@@H](C)[NH2:1])[C:2](C)=[O:3]
broken N1-C2, O3-H4; formed N1-H4
barrier 38.7 ± 0.6 kcal/mol; ΔE = -13.7 ± 0.6 kcal/mol

C[C@H]1N[C@:1](C)([OH:2])[C@H:3]1C>>CC(N[C:1](C)=[O:2])[CH2:3]C
broken C1-C3, O2-H4; formed C3-H4
barrier 66.5 ± 0.6 kcal/mol; ΔE = -27.2 ± 0.6 kcal/mol